Calculated reactions (electronic energies, gas phase; relative to separate molecules; closed-shell steps only; ±0.7 kcal/mol)

C[N:3](C)[CH3:2].FC(F)/C=C/[OH:1]>>C[NH:3]C.FC(F)/C=C/[O:1][CH3:2]
broken O1-H4, C2-N3; formed O1-C2, H4-N3
barrier 70.8 kcal/mol

C[N:4](C)[CH3:3].O/[CH:2]=[CH:1]/C(F)F>>C[N:4](C)[C@@H:2](O)[C@H:1](C(F)F)[CH3:3]
broken C3-N4; formed C1-C3, C2-N4
barrier 72.0 kcal/mol

C[N:3](C)[CH3:4].FC(F)/C=[CH:1]/[OH:2]>>C[N:3](C)/[CH:1]=C/C(F)F.[OH:2][CH3:4]
broken C1-O2, N3-C4; formed C1-N3, O2-C4
barrier 86.0 kcal/mol

---

CP(C)/C=[CH:1]/O.C[N:2](C)[CH3:3]>>CP(C)/C=[C:1](/O)[CH3:3].C[NH:2]C
broken C1-H4, N2-C3; formed C1-C3, H4-N2
barrier 94.6 kcal/mol